Computed reactions, easiest found (electronic energies, gas phase; products apart)

COC(C)(C)/N=C(\F)CCO
- C=C(F)NC(C)(C)OC.C=O: Ea = 164 ± 3 kJ/mol, energy change +116 ± 3 kJ/mol
- C=O.CC(C)=NC(F)CCO: Ea = 210 ± 3 kJ/mol, energy change +73 ± 3 kJ/mol
- COC(C)(C)NC1(F)CCO1: Ea = 235 ± 3 kJ/mol, energy change +37 ± 3 kJ/mol
- C=C/C(F)=N/C(C)(C)OC.O: Ea = 256 ± 3 kJ/mol, energy change +49 ± 3 kJ/mol
- C=C(C)/N=C(\F)CCO.CO: Ea = 292 ± 3 kJ/mol, energy change +82 ± 3 kJ/mol
- C=O.COC(C)(C)/N=C(/C)F: Ea = 395 ± 3 kJ/mol, energy change +73 ± 3 kJ/mol
CCC(Br)(CO)C(=S)C#CF
- CC[C@]1(Br)CO[C@]1(S)C#CF: Ea = 213 ± 3 kJ/mol, energy change +62 ± 3 kJ/mol
- C=O.CC/C(Br)=C1\S\C1=C/F: Ea = 247 ± 3 kJ/mol, energy change +32 ± 3 kJ/mol
- CCC1(Br)CO/C(=C\F)C1=S: Ea = 264 ± 9 kJ/mol, energy change -167 ± 3 kJ/mol
- CC[C@]1(Br)CO[C@H](F)C2=C1S2: Ea = 293 ± 3 kJ/mol, energy change -8 ± 3 kJ/mol
- CCC1(Br)COC(F)=C=C1S: Ea = 296 ± 4 kJ/mol, energy change -33 ± 3 kJ/mol
- OCC1(Br)CCC(F)=C=C1S: Ea = 323 ± 3 kJ/mol, energy change -46 ± 3 kJ/mol
- C=O.CCC(Br)C(=S)C#CF: Ea = 420 ± 3 kJ/mol, energy change +90 ± 3 kJ/mol